Reactions found by calculation (gas phase, electronic energies; ±0.03 eV)

C=C=C1/C(=C\C)[CH:2]([SH:3])[NH:1]1>>C=C=C(/C(=C\C)[CH:2]=[S:3])[NH2:1]
broken N1–C2, S3–H4; formed N1–H4
barrier 1.38 eV; ΔE = -0.60 eV

C=[C:1]=C1NC(S)/C1=C/[CH3:2]>>C=[CH:1]C1=C(C=[CH2:2])C(S)N1
broken C2–H3; formed C1–H3
barrier 1.50 eV; ΔE = -0.68 eV

C=[C:1]=C1NC([SH:2])/C1=C/C>>C=[CH:1]C1=[NH+]C([S-:2])/C1=C/C
broken S2–H3; formed C1–H3
barrier 1.60 eV; ΔE = +0.23 eV

C=[C:1]=C1/C(=C\C)C(S)[NH:2]1>>C=[CH:1]C1=[N:2]C(S)/C1=C/C
broken N2–H3; formed C1–H3
barrier 2.61 eV; ΔE = -0.76 eV